Lowest calculated barriers found (gas phase, no zero-point energy; reactants and products apart; ±0.8 kcal/mol)

Reactions of C1=C2CCON12.O=[S+]/C=C(/Br)O[O-]

| product | barrier (kcal/mol) | reaction energy (kcal/mol) | kind |
|---|---|---|---|
| O=S=C[C@@]1(Br)OO[C@H]2N3OCC[C@]231 | 11.9 | -84.8 | [3+2] cycloaddition |

---

Reactions of NCOC(N)(CF)SN

| product | barrier (kcal/mol) | reaction energy (kcal/mol) | kind |
|---|---|---|---|
| N=C(CF)SN.NCO | 49.3 | 11.1 |  |
| NCOC(N)(F)CSN | 51.4 | -10.5 |  |
| NCO.NS/C(N)=C/F | 55.4 | 17.2 |  |

---

Reactions of CC(=S)SSN.O[C@@H]1C[C@H]1Cl

| product | barrier (kcal/mol) | reaction energy (kcal/mol) | kind |
|---|---|---|---|
| C[C@](S)(O[C@@H]1C[C@H]1Cl)SSN | 29.4 | -9.4 | addition |
| C[C@@](S)(O[C@@H]1C[C@H]1Cl)SSN | 31.7 | -9.0 | addition |
| C[C@H](SO[C@@H]1C[C@H]1Cl)SSN | 56.5 | -0.5 | addition |